Calculated relative energies of isomers, kcal/mol (electronic energies, gas phase; best shapes found; from a machine-learned potential, ±0.6 kcal/mol)

C=C([C@@H](C)N)[C@H](C)N < C/C=C(/CN)C(C)N < C[C@H](N)[C@H]1C[C@@]1(C)N < C[C@H]1N[C@]1(C)[C@H](C)N < C[C@H]1N[C@@]1(C)[C@H](C)N
0.0, 1.6, 3.5, 5.6, 6.5

O=C(O)NC=S < N=CSC(=O)O < N=COC(O)=S
0.0, 12.1, 28.4

CC1(Cl)CCNCC1 < C[C@H]1NCC[C@@]1(C)Cl < C[C@H]1[C@@H](C)NC[C@H]1Cl
0.0, 2.8, 7.8

O=C(F)O[C@@H](O)[C@@H]1CS1 < O=CC(CS)OC(=O)F < O=C(F)OC(O)/C=C/S < O=C(F)OC(O)/C=C\S < O=C(F)O[C@H]1O[C@H]1CS < O=C(F)O/C=[O+]\[CH-]CS
0.0, 3.1, 4.1, 6.1, 19.9, 67.3

C/C=C1/B(C)OC1Br < CB/C(=C/C)C(=O)Br < CBC1=C(Br)OCC1 < C=C/C(BC)=C(\O)Br < CBC1=C(Br)OC1C
0.0, 17.6, 25.6, 35.2, 42.2

O=C1CNCCC(=S)N1 < CCNCC(=O)N=C=S < OC1=NC(=S)CCNC1 < OC1=CNCCC(S)=N1 < OC1=NC2(S)CCN2C1 < C=NC/C(O)=N\C(=C)S < O[C@H]1CNC[C@H]2SC2=N1
0.0, 11.6, 13.8, 23.0, 23.1, 37.0, 38.7